Computed reactions, easiest found (gas phase, electronic energies; products apart; closed-shell steps only; from a machine-learned potential)

reactant: CC(C)(O)C(C)(C=O)CC#N
product: CC1(C)O[C@@H](O)[C@@]1(C)CC#N
barrier: 197 ± 3 kJ/mol
reaction energy: 27 ± 3 kJ/mol

reactant: CC(C)(O)C(C)(C=O)CC#N
product: CC1(C=O)CC(=N)OC1(C)C
barrier: 263 ± 3 kJ/mol
reaction energy: -23 ± 3 kJ/mol

reactant: CC(C)(O)C(C)(C=O)CC#N
product: C=C(C)C(C)(C=O)CC#N.O
barrier: 300 ± 3 kJ/mol
reaction energy: 65 ± 3 kJ/mol

reactant: C=C1[C@@H](C)CCO[C@@]1(C)F
product: C/C(F)=C(\C)C(C)CC=O
barrier: 264 ± 3 kJ/mol
reaction energy: 37 ± 3 kJ/mol

reactant: C=C1[C@@H](C)CCO[C@@]1(C)F
product: C/C(F)=C(/C)C(C)CC=O
barrier: 270 ± 3 kJ/mol
reaction energy: 34 ± 3 kJ/mol

reactant: C=C1[C@@H](C)CCO[C@@]1(C)F
product: C=C(F)C(=C)C(C)CCO
barrier: 322 ± 3 kJ/mol
reaction energy: 90 ± 3 kJ/mol

reactant: C=C1[C@@H](C)CCO[C@@]1(C)F
product: C=C[C@H](C)C(=C)[C@@](C)(O)F
barrier: 343 ± 3 kJ/mol
reaction energy: 53 ± 3 kJ/mol

reactant: C=C1[C@@H](C)CCO[C@@]1(C)F
product: C=CC(C)CCOC(=C)F
barrier: 484 ± 3 kJ/mol
reaction energy: 106 ± 3 kJ/mol

reactant: C=C1[C@@H](C)CCO[C@@]1(C)F
product: C=C1CCCCOC1(C)F
barrier: 586 ± 3 kJ/mol
reaction energy: 3 ± 3 kJ/mol

reactant: CC=C=C=C(N)C(C)(N)N
product: C/C=C/C#CN.CC(=N)N
barrier: 219 ± 3 kJ/mol
reaction energy: 39 ± 3 kJ/mol

reactant: CC=C=C=C(N)C(C)(N)N
product: CC=C=C=C(N)C(C)=N.N
barrier: 223 ± 3 kJ/mol
reaction energy: 48 ± 3 kJ/mol

reactant: CC=C=C=C(N)C(C)(N)N
product: CC=C=C[C@@]1(N)N[C@]1(C)N
barrier: 226 ± 3 kJ/mol
reaction energy: 35 ± 3 kJ/mol

reactant: CC=C=C=C(N)C(C)(N)N
product: CCC#CC(=N)C(C)(N)N
barrier: 228 ± 3 kJ/mol
reaction energy: -34 ± 3 kJ/mol

reactant: C[C@@H]1O[C@H](SN=S)[C@H]1N
product: CC1OC2SN=[SH]C12N
barrier: 179 ± 9 kJ/mol
reaction energy: 42 ± 9 kJ/mol

reactant: C[C@@H]1O[C@H](SN=S)[C@H]1N
product: C/C=C/N.O=CSN=S
barrier: 247 ± 9 kJ/mol
reaction energy: 43 ± 9 kJ/mol

reactant: C[C@@H]1O[C@H](SN=S)[C@H]1N
product: C=C[C@H](N)[C@H](O)SN=S
barrier: 250 ± 9 kJ/mol
reaction energy: -14 ± 9 kJ/mol

reactant: C[C@@H]1O[C@H](SN=S)[C@H]1N
product: CC=O.N/C=C/SN=S
barrier: 283 ± 9 kJ/mol
reaction energy: 7 ± 9 kJ/mol